Computed reactions, easiest found (gas phase, no zero-point energy; reactants and products apart; closed-shell steps only; machine-learned potential)

reaction, reaction energy, barrier (kJ/mol)
C=P.CN(C)CN=C=S>>CPC(=S)/N=C\N(C)C,-107 ± 3,113 ± 3
C=P.CN(C)CN=C=S>>CN(C)/C=N\C(=S)CP,-95 ± 3,120 ± 3
C=P.CN(C)CN=C=S>>C=PS/C=N/CN(C)C,-55 ± 3,181 ± 3
C=P.CN(C)CN=C=S>>C=PN(C=S)CN(C)C,-85 ± 3,189 ± 3
C=P.CN(C)CN=C=S>>C=PS/C=N\CN(C)C,-67 ± 3,200 ± 3
C=C(O)C(/C=N/OC=N)=C/N>>C=C(O)/C(C=N)=C/NOC=N,53 ± 3,68 ± 3
C=C(O)C(/C=N/OC=N)=C/N>>C#N.C=C(O)/C(C=[NH2+])=C/N[O-],81 ± 3,151 ± 3
C=C(O)C(/C=N/OC=N)=C/N>>N=CO/N=C/C1=C(O)CC1N,56 ± 3,165 ± 3
C=C(O)C(/C=N/OC=N)=C/N>>CC(=O)C(/C=N/OC=N)=C/N,-62 ± 3,205 ± 3
C=C(O)C(/C=N/OC=N)=C/N>>C=C=O.N=CO/N=C/C=C\N,80 ± 3,320 ± 3
CC12[BH2-][S+]1S2>>CC1=[S+]S[BH2-]1,-28 ± 2,54 ± 1
CC12[BH2-][S+]1S2>>BSC(C)=S,-64 ± 2,110 ± 8
CC12[BH2-][S+]1S2>>CC(=S)BS,-103 ± 2,187 ± 1
CC12[BH2-][S+]1S2>>C=C1[BH2-][SH+]S1,25 ± 2,205 ± 2
COC(CCO)CCO>>C=CC(CCO)OC.O,41 ± 2,300 ± 2
COC(CCO)CCO>>C=C(CCO)OC.CO,86 ± 2,379 ± 8
COC(CCO)CCO>>C=O.OCCCCCO,46 ± 2,380 ± 9
COC(CCO)CCO>>C=O.COC(C)CCO,74 ± 2,394 ± 2
C=C=C(O)CC(C)(N)CS>>C=CC(=O)CC(C)(N)CS,-110 ± 3,151 ± 3
C=C=C(O)CC(C)(N)CS>>C=CC(=C)O.CC(=N)CS,3 ± 3,198 ± 3
C=C=C(O)CC(C)(N)CS>>C=C[C@@]1(O)C[C@@](C)(N)[C@@H]1S,-49 ± 3,204 ± 9
C=C=C(O)CC(C)(N)CS>>C=C=C(O)C/C(C)=C/S.N,68 ± 3,282 ± 3
C=C=C(O)CC(C)(N)CS>>C=C=C(O)CC(C)N.C=S,126 ± 3,315 ± 3
C=C=C(O)CC(C)(N)CS>>C=C=C=O.CC(C)(N)CS,81 ± 3,396 ± 3
C#[N+][O-].S=C=NCc1cccs1>>c1csc(C/N=c2\oncs2)c1,-144 ± 4,63 ± 4
C#[N+][O-].S=C=NCc1cccs1>>S=C=NCC1=C[C@@H]2ON=C[C@@H]2S1,-111 ± 4,73 ± 4
C#[N+][O-].S=C=NCc1cccs1>>S=C=NCC12C=C[CH-][S+]1C=NO2,105 ± 4,131 ± 4
C#[N+][O-].S=C=NCc1cccs1>>C#N.O=S1C=CC=C1CN=C=S,-51 ± 4,212 ± 4
C#[N+][O-].S=C=NCc1cccs1>>C#N.O=S=C=NCc1cccs1,-34 ± 4,231 ± 4
Cl.S=C=NCC1CO1>>S/C(Cl)=N/CC1CO1,7 ± 2,114 ± 2
Cl.S=C=NCC1CO1>>OCC(Cl)CN=C=S,-129 ± 2,151 ± 2
F.S=C=NCCc1ccccc1>>FC(=S)NCCc1ccccc1,-33 ± 4,152 ± 4
F.S=C=NCCc1ccccc1>>F/C(S)=N\CCc1ccccc1,23 ± 4,171 ± 4
F.S=C=NCCc1ccccc1>>FC1(CCN=C=S)C=CC=CC1,88 ± 4,264 ± 4
F.S=C=NCCc1ccccc1>>FC1C=CC(CCN=C=S)=CC1,85 ± 4,265 ± 4
F.S=C=NCCc1ccccc1>>FC1C=C(CCN=C=S)C=CC1,91 ± 4,265 ± 4
F.S=C=NCCc1ccccc1>>FC1C=CC=C(CCN=C=S)C1,89 ± 4,265 ± 4
F.S=C=NCCc1ccccc1>>F[C@@H]1C=CC=C[C@H]1CCN=C=S,100 ± 4,277 ± 4